Isomers by computed energy, kcal/mol (gas phase, electronic energies; best shapes found; from a machine-learned potential)

isomer,energy
CCCP(C#N)CCl,0
NC1=CCCP1CCl,1 ± 1
N=C1CCCP1CCl,1 ± 1
N#CCCCPCCl,4 ± 1
C=CC/C(N)=P\CCl,23 ± 1
N=CCCC/P=C\Cl,26 ± 1

isomer,energy
C=CCCC(=O)C=C,0
C1=C2CCC(CC1)O2,10 ± 1
OC1CC=C=CCC1,22 ± 1

isomer,energy
C[C@H]1/C(=N\O)[C@H]2O[C@@H]1NCS2,0
C[C@@H]1[C@H]2NCS[C@]3(N[C@]13O)O2,11 ± 1
C=N[C@H]1OC(=S)[C@H](NO)[C@@H]1C,13 ± 1
C[C@H]1C(NO)=C2O[C@@H]1NCS2,40 ± 1
C[C@@H]1[C@H]2NC[S+]=C(O2)[C@H]1[N-]O,70 ± 2

isomer,energy
CC/C(=C/CF)C(=O)CBr,0
CC[C@]1(C(=O)CBr)C[C@H]1F,8 ± 1
CC[C@]1(/C(O)=C/Br)C[C@H]1F,15 ± 1

isomer,energy
N=C/C(O)=C\C=C=O,0
N=C/C(O)=C/C=C=O,2 ± 1
N=CC1(O)C=CC1=O,8 ± 1
N=C[C@]12O[C@H]1CC2=O,26 ± 1
O=C=CC1NC=C1O,28 ± 1
N=C[C@]12O[C@H]1C=C2O,47 ± 1
[NH+]#CC1(O)CC=C1[O-],68 ± 2

isomer,energy
CC/C=C/C(=C(\C)S)C(C)N,0
C/C=C\C=C(/[C@@H](C)N)[C@H](C)S,1 ± 1
C=C(S)/C(=C\CCC)C(C)N,3 ± 1
CC/C=C/[C@]1([C@@H](C)S)N[C@H]1C,10 ± 1